[1,4] shift of a group, calculated (gas phase, electronic energies; closed-shell steps only)

(barrier, reaction energy; kcal/mol)
O=C=C=C=C=NC1CS1 | [O-]C#CC1=C=[N+]=CCS1 | 24 ± 2 | 0 ± 2
CSCN[O-] | CONC[S-] | 38 ± 1 | -16 ± 1
CS(=O)CN[O-] | CONCS[O-] | 41 ± 1 | -8 ± 1
[O-]NCC1CC1 | [CH-]1CCONC1 | 43 ± 1 | 7 ± 1
COCN[O-] | CONC[O-] | 46 ± 1 | -6 ± 1
[O-]NCC1CO1 | [CH-]1CNOCO1 | 47 ± 1 | 7 ± 1
[O-]NCC1CCC1 | [CH-]1CCCONC1 | 54 ± 1 | 18 ± 2
CN(C#CBr)C(C)(C)O | CC(C)=[N+](C)/[C-]=C(\O)Br | 56 ± 1 | 10 ± 1
COc1c(N=O)cnn1N | CN([O-])C1=CN=[N+](N)C1=O | 67 ± 1 | -17 ± 1
C=CN(CC)C(=S)Cl | [CH2-]/[N+](=C\CC)C(=S)Cl | 92 ± 1 | 49 ± 2